Computed reactions, easiest found (electronic energies, gas phase; products apart; closed-shell steps only)

**CC#C/C(O)=C/C(=O)CC(C)(C)C**
* CC#CC(=O)/C=C(\O)CC(C)(C)C, barrier 3.2 ± 0.5 kcal/mol; reaction energy -0.1 ± 0.5 kcal/mol

**CC(=O)N/C(O)=C/C(=O)CN**
* CC(=O)NC(=O)/C=C(\O)CN, barrier 6.4 ± 0.8 kcal/mol; reaction energy 0.6 ± 0.8 kcal/mol
* C/C(O)=N\C(O)=C\C(=O)CN, barrier 59.7 ± 0.8 kcal/mol; reaction energy 10.8 ± 0.8 kcal/mol
* CC(N)=O.NCC(=O)C=C=O, barrier 62.9 ± 0.8 kcal/mol; reaction energy 25.1 ± 0.8 kcal/mol
* CC(=O)/N=C(\O)CC(=O)CN, barrier 67.9 ± 0.8 kcal/mol; reaction energy 6.7 ± 0.8 kcal/mol
* C/C([O-])=N/C([OH2+])=C/C(=O)CN, barrier 73.5 ± 0.8 kcal/mol; reaction energy 71.0 ± 0.8 kcal/mol
* C.NCC(=O)/C=C(\O)N=C=O, barrier 88.2 ± 0.8 kcal/mol; reaction energy 16.9 ± 0.8 kcal/mol

**C=C/C(O)=C\C(=O)CC(F)(F)F**
* OC1=CCOC(CC(F)(F)F)=C1, barrier 21.9 ± 0.8 kcal/mol; reaction energy 1.9 ± 0.8 kcal/mol
* C=C=C(O)/C=C(\O)CC(F)(F)F, barrier 39.6 ± 0.8 kcal/mol; reaction energy 23.4 ± 0.8 kcal/mol
* CC1OC(CC(F)(F)F)=CC1=O, barrier 43.5 ± 0.8 kcal/mol; reaction energy -15.7 ± 0.8 kcal/mol
* O=C(CC(F)(F)F)C1CC=C1O, barrier 48.3 ± 0.8 kcal/mol; reaction energy 12.4 ± 0.8 kcal/mol
* C=CC(=O)CC(=O)CC(F)(F)F, barrier 58.5 ± 0.8 kcal/mol; reaction energy -4.5 ± 0.8 kcal/mol
* C=CC(=O)/C=C(/O)CC(F)(F)F, barrier 67.9 ± 0.9 kcal/mol; reaction energy 1.1 ± 0.8 kcal/mol
* CC1O/C(=C/C(F)(F)F)C=C1O, barrier 68.9 ± 0.8 kcal/mol; reaction energy -1.9 ± 0.8 kcal/mol
* C=C/C(O)=C\C(=O)C=C(F)F.F, barrier 77.7 ± 0.8 kcal/mol; reaction energy 30.0 ± 0.8 kcal/mol

**Nc1ccc(CC(=O)/C=C(\O)CC(=O)O)cc1**
* Nc1ccc(C/C(O)=C/C(=O)CC(=O)O)cc1, barrier 3.9 ± 1.2 kcal/mol; reaction energy 0.3 ± 1.2 kcal/mol

**CC(=O)N/C(O)=C\C(=O)COC(C)=O**
* CC(=O)/N=C(O)/C=C(\O)COC(C)=O, barrier 9.4 ± 1.0 kcal/mol; reaction energy 5.0 ± 1.0 kcal/mol
* C.CC(=O)OCC(=O)/C=C(/O)N=C=O, barrier 101.4 ± 1.0 kcal/mol; reaction energy 28.3 ± 1.0 kcal/mol

**C[Si](C)(C)CC(=O)/C=C\O**
* C[Si](C)(C)C/C(O)=C/C=O, barrier 4.5 ± 0.7 kcal/mol; reaction energy -1.3 ± 0.7 kcal/mol
* C=C(/C=C\O)O[Si](C)(C)C, barrier 40.9 ± 0.7 kcal/mol; reaction energy -7.5 ± 0.7 kcal/mol
* C[Si](C)(C)/C=C(O)/C=C\O, barrier 68.8 ± 0.7 kcal/mol; reaction energy 17.5 ± 0.7 kcal/mol
* C[Si]1(C)CC(=O)CC(O)C1, barrier 85.6 ± 2.1 kcal/mol; reaction energy -5.6 ± 0.7 kcal/mol
* C/C=C/C(=O)C[Si](C)(C)O, barrier 97.6 ± 0.7 kcal/mol; reaction energy -25.8 ± 0.7 kcal/mol
* C=[Si](C)C.CC(=O)/C=C\O, barrier 98.7 ± 0.8 kcal/mol; reaction energy 53.2 ± 0.7 kcal/mol
* C[Si]1(C)CC(=O)C(CO)C1, barrier 113.7 ± 0.7 kcal/mol; reaction energy -0.4 ± 0.7 kcal/mol

**C=CCCC(=O)/C=C\O**
* C=CCC/C(O)=C/C=O, barrier 4.9 ± 0.4 kcal/mol; reaction energy 0.4 ± 0.4 kcal/mol

**NCCC(=O)/C=C(\N)O**
* N=C(O)/C=C(\O)CCN, barrier 8.0 ± 0.6 kcal/mol; reaction energy 3.1 ± 0.6 kcal/mol
* NCCC(=O)/C=C(\[NH3+])[O-], barrier 40.8 ± 0.6 kcal/mol; reaction energy 10.5 ± 0.6 kcal/mol
* NC/C=C(O)/C=C(\N)O, barrier 60.9 ± 0.6 kcal/mol; reaction energy 20.2 ± 0.6 kcal/mol
* N=C=CC(=O)CCN.O, barrier 68.2 ± 0.6 kcal/mol; reaction energy 32.1 ± 0.6 kcal/mol
* NC1(O)CC(=O)CCN1, barrier 76.8 ± 0.6 kcal/mol; reaction energy -4.5 ± 0.6 kcal/mol

**CS(=O)(=O)CC(=O)/C=C(/O)c1ccccc1**
* C=S1(=O)CC(=O)C(C(O)c2ccccc2)O1, barrier 85.2 ± 1.3 kcal/mol; reaction energy 44.5 ± 1.1 kcal/mol

**N#CC/C(O)=C/C(=O)CCl**
* N#CCC(=O)/C=C(\O)CCl, barrier 5.0 ± 0.7 kcal/mol; reaction energy 0.0 ± 0.7 kcal/mol
* C=C=N.O=C=CC(=O)CCl, barrier 62.5 ± 0.7 kcal/mol; reaction energy 48.9 ± 0.7 kcal/mol
* CCl.N#CCC(=O)C=C=O, barrier 67.0 ± 0.7 kcal/mol; reaction energy 23.2 ± 0.7 kcal/mol
* O=C(/C=C(\O)C1C=N1)CCl, barrier 79.5 ± 2.2 kcal/mol; reaction energy 40.7 ± 0.7 kcal/mol
* CC#N.O=C=CC(=O)CCl, barrier 105.8 ± 0.8 kcal/mol; reaction energy 21.0 ± 0.7 kcal/mol

**O=C(O)CCC(=O)/C=C(\O)CCO**
* O=C(O)CC/C(O)=C/C(=O)CCO, barrier 6.2 ± 0.5 kcal/mol; reaction energy 1.7 ± 0.5 kcal/mol
* OCC/C(O)=C/C1(O)CC=C(O)O1, barrier 55.2 ± 0.5 kcal/mol; reaction energy 36.1 ± 0.5 kcal/mol
* C=C(O)CC(=O)CCC(=O)O.C=O, barrier 57.8 ± 0.6 kcal/mol; reaction energy 31.8 ± 0.5 kcal/mol

**CN(C)/C(O)=C/C(=O)CN**
* CN(C)C(=O)/C=C(\O)CN, barrier 0.6 ± 0.7 kcal/mol; reaction energy -4.2 ± 0.7 kcal/mol
* C[NH+](C)/C([O-])=C/C(=O)CN, barrier 47.4 ± 0.7 kcal/mol; reaction energy 26.6 ± 0.7 kcal/mol